Calculated relative energies of isomers, kcal/mol (gas phase, electronic energies; best shapes found; ±0.6 kcal/mol)

C=CC(=O)N/C=C\C(C)(F)S  0.0
C=CC1=NC[C@H]([C@](C)(F)S)O1  3.7
C=CC(=O)/N=C\CC(C)(F)S  9.4
C=C=C=NC[C@@H](O)[C@](C)(F)S  51.0

C=CCC1C=CCN=C1  0.0
C1=C[C@H]2[C@H]3C[C@@H]1CN2C3  1.4
C1=C[C@H]2C[C@@H]3CN2C[C@H]13  4.6
C=CCN1C=CC=CC1  4.8
C=C1CN2CCC=CC12  13.8
C=C/C=C\C=N\CC=C  15.2
C=C[CH-][N+]1=CC=CCC1  20.2